Lowest calculated barriers found (gas phase, no zero-point energy; reactants and products apart; closed-shell steps only)

Start: C=C1C=COC1CO

| product | barrier (kcal/mol) | reaction energy (kcal/mol) | kind |
|---|---|---|---|
| C=O.Cc1ccoc1 | 35 ± 1 | +7 ± 1 | loss of formaldehyde |
| O=C/C=C1/CC1CO | 52 ± 1 | +19 ± 1 | [1,5] shift of a group |
| C=C1C[C@@H]2OC[C@H]1O2 | 60 ± 1 | -1 ± 1 |  |
| C=c1ccoc1=C.O | 72 ± 1 | +7 ± 1 | loss of water |
| C=C1C=COC1.C=O | 102 ± 1 | +23 ± 1 | loss of formaldehyde |

Start: N=C(CO)N=O.OCN=C=C=S

| product | barrier (kcal/mol) | reaction energy (kcal/mol) | kind |
|---|---|---|---|
| N=C(CO)NOC(=C=S)/N=C/O | 15 ± 2 | -51 ± 2 | addition |

Start: C=C=CC(=C)OO

| product | barrier (kcal/mol) | reaction energy (kcal/mol) | kind |
|---|---|---|---|
| C#C/C=C(\C)OO | 51 ± 1 | -3 ± 1 | [1,5] hydrogen shift |